[1,5] hydrogen shift, calculated barrier and reaction energy (gas phase, electronic energies; closed-shell steps only)

barrier, reaction energy in kcal/mol
CC(=O)C[C+](C)CCO | C=C(CCO)CC(C)=[OH+] | 4 ± 1 | -9 ± 1
B[B-]1(C=O)C(C)=[N+]1C | B[B-]1(C=[OH+])C(=C)N1C | 35 ± 1 | 31 ± 1
C/C=N\OC1=C(C)CN=C1F | C/C=N\OC1=C(F)N=CC1C | 36 ± 1 | 11 ± 1
CO/C(C)=C(/NO)SC#CCl | CO/C(C)=C(/[N-]O)[S+]=C=CCl | 37 ± 1 | 27 ± 2
CCC1=NN=C(NBr)C1 | CCC1C=C(NBr)N=N1 | 38 ± 1 | 9 ± 1
OCC/C(=C/CF)C1=CCC1 | OCCC(/C=C/F)=C1CCC1 | 38 ± 1 | -4 ± 1
CCSC/N=C(/C)C(=O)S | CCS/C=N/C(C)=C(\O)S | 38 ± 1 | 3 ± 1
CC/C(F)=C(F)/C(Cl)=N\C | C=N/C(Cl)=C(/F)C(F)CC | 39 ± 1 | -3 ± 1
CC#C/C(=C/C(C)=C\C)CC | C=C/C(C)=C\C(C#CC)CC | 42 ± 1 | 4 ± 1
C/C=N\OC1=C(C)CN=C1F | C/C=N\Oc1c(C)c[nH]c1F | 43 ± 1 | 0 ± 1
CC(C)=C(C=O)/N=C(\C)N=N | C=C(C)/C(C=O)=N\C(C)N=N | 43 ± 1 | 9 ± 1
BC/C(C=O)=N\C#C | B/C=C(/C=O)N=C=C | 44 ± 1 | -8 ± 1
C=C1C(N)=CC(S)N1C | CC1=[N+](C)C([S-])C=C1N | 45 ± 1 | 10 ± 1
C=C(S)/C(=C/C)CN | C=C[C-](C[NH3+])C(=C)S | 48 ± 1 | 46 ± 1
[BH3-][N+]#C/C=C/C#CC | BN=C=CCC#CC | 48 ± 1 | -11 ± 1
O=C=C=CO | O=CC#CO | 55 ± 1 | 20 ± 1
CC1=CC=CSN1S | C=C1C=CCSN1S | 66 ± 1 | 7 ± 1
S=CC1=CCCCN1 | S/C=C1\C=CCCN1 | 69 ± 1 | 6 ± 1
Cc1cccsc1=N | C=C1C=CCSC1=N | 77 ± 1 | 12 ± 1
C=C1C=CNC1 | CC1=CC=NC1 | 81 ± 1 | -9 ± 1
COC1=C(C)C(=O)OC1 | COc1coc(O)c1C | 110 ± 1 | 19 ± 1